Computed activation energies (electronic energies, gas phase; closed-shell steps only; machine-learned potential)

CCCC(=C=O)[CH2:1]N=[S:2]>>CCCC(=C=O)/[CH:1]=N/[SH:2]
broken C1-H3; formed S2-H3
barrier 196 ± 9 kJ/mol

CCCC(=[C:1]=O)[CH2:2]N=S>>CCC/C([CH:1]=O)=[CH:2]\N=S
broken C2-H3; formed C1-H3
barrier 261 ± 9 kJ/mol

CCOC1(C)[CH2:1][C:2]12CCC[CH2:3]2>>CCOC(C)([CH3:1])[C:2]1=[CH:3]CCC1
broken C1-C2, C3-H4; formed C1-H4
barrier 332 ± 9 kJ/mol

CCO[C:1]1([CH3:2])C2(CCCC2)[CH2:3]1>>CCO[C:1]1=[CH:3]C12CCCC2.[CH4:2]
broken C1-C2, C3-H4; formed C2-H4
barrier 516 ± 2 kJ/mol